Calculated reactions, lowest barriers found (gas phase, no zero-point energy; reactants and products apart; closed-shell steps only)

reaction, barrier, reaction energy (kcal/mol)
C=C/C(NO)=C(/S)CCCO>>C=CC(=N)C(=S)CCCO.O,25 ± 1,-27 ± 1
C=C/C(NO)=C(/S)CCCO>>C/C=C(/NO)[C@]1(S)C[C@@H]1CO,62 ± 2,+4 ± 1
C=C/C(NO)=C(/S)CCCO>>C=C(S)/C(=C\CCCO)NO,74 ± 1,+2 ± 1
C=C/C(NO)=C(/S)CCCO>>OCC[C@H]1CC=C(NO)[C@H]1S,77 ± 1,-15 ± 1
C/C(F)=C/C(C)(C)O>>C=C(C)/C=C(/C)F.O,68 ± 1,+12 ± 1
C/C(F)=C/C(C)(C)O>>CC(C)=C=C(C)F.O,73 ± 1,+28 ± 1
C/C(F)=C/C(C)(C)O>>C=C(F)C=C(C)C.O,80 ± 1,+13 ± 1
C/C(F)=C/C(C)(C)O>>C[C@H](F)[C@@H]1OC1(C)C,80 ± 1,+10 ± 1
C/C(F)=C/C(C)(C)O>>C=C(C)F.CC(C)=O,82 ± 1,+10 ± 1
C/C(F)=C/C(C)(C)O>>C.CC(=O)/C=C(/C)F,87 ± 1,+8 ± 1
C=C1[C@H]2N[C@@]12O>>CC1=CNC1=O,23 ± 1,-56 ± 1
C=C1[C@H]2N[C@@]12O>>C=C=CC(=N)O,24 ± 1,-54 ± 1
C=C1[C@H]2N[C@@]12O>>C=C([C]O)C=N,25 ± 1,-7 ± 1
C=C1[C@H]2N[C@@]12O>>C=C=CN[C]O,31 ± 1,-18 ± 1
C=C1[C@H]2N[C@@]12O>>C=C=C(O)C=N,31 ± 1,-43 ± 1
C=C1[C@H]2N[C@@]12O>>C=C1[CH-][NH2+]C1=O,39 ± 1,-10 ± 1
N[C@H]1C[C@H](O)[C@@]1(N)O>>NC(CC=O)[C-]([NH3+])O,53 ± 1,+48 ± 1
N[C@H]1C[C@H](O)[C@@]1(N)O>>N=C1[C@@H](N)C[C@@H]1O.O,60 ± 1,+20 ± 1
N[C@H]1C[C@H](O)[C@@]1(N)O>>C[C@H](N)[C@](N)(O)C=O,79 ± 1,-9 ± 1
C=C(C#N)CBr.C=N/C(O)=N/C>>CN1CC(C#N)(CBr)CN=C1O,20 ± 1,-43 ± 1
C=C(C#N)CBr.C=N/C(O)=N/C>>C=C(C#N)C(Br)C/N=C(/O)NC,32 ± 1,-28 ± 1
C=C(C#N)CBr.C=N/C(O)=N/C>>C=NC(O)(CC(C#N)CBr)N=C,41 ± 1,-14 ± 1
C=C(C#N)CBr.C=N/C(O)=N/C>>C=NC(O)(N=C)C(=N)C(=C)CBr,48 ± 1,+1 ± 1
C=C(C#N)CBr.C=N/C(O)=N/C>>C=N/C(=N/C)OCC(C#N)CBr,54 ± 1,-11 ± 1
C=C1OCC=C(C)S1>>C=C=O.C=CC(C)=S,32 ± 1,+20 ± 1
C=C1OCC=C(C)S1>>C=CO/C=C\C(C)=S,73 ± 1,+13 ± 1
C=C1OCC=C(C)S1>>C=C1OCC1C(C)=S,77 ± 1,+16 ± 1